Lowest calculated barriers found (gas phase, electronic energies; relative to separate molecules; from a machine-learned potential)

product, barrier, reaction energy (kJ/mol)

CCOC(=C=S)ON
CCOC(=O)C(N)=S	61 ± 9	-405 ± 2  ([1,3] shift of a group)

---

N#CN1NN=C1N.N=C=C1NC1=O
N#CC1(C(=N)N2NN=C2N)NC1=O	46 ± 4	-247 ± 4  (addition)
N#CC1(/N=C/N2NN=C2N)NC1=O	94 ± 4	-219 ± 4  (addition)
N=C=C1N=C1OC(=N)N1NN=C1N	98 ± 4	-26 ± 4  (addition)